Easiest reactions found, calculated (gas phase, electronic energies; products apart; closed-shell steps only; ±2 kJ/mol)

**C[C@@H]1C[C@@H](O)C=C1Cl**
* CC1=C(Cl)C=CC1.O, Ea = 272 kJ/mol   ΔE 32 kJ/mol  (loss of water)
* CC1C=CC=C1Cl.O, Ea = 276 kJ/mol   ΔE 43 kJ/mol  (loss of water)
* C[C@@H]1C[C@H]2O[C@H]2[C@@H]1Cl, Ea = 319 kJ/mol   ΔE 63 kJ/mol
* C.OC1=CC(Cl)=CC1, Ea = 338 kJ/mol   ΔE 65 kJ/mol  (loss of methane)
* CC1CC=C=C1Cl.O, Ea = 358 kJ/mol   ΔE 306 kJ/mol  (loss of water)
* C=C(Cl)C(C)CC=O, Ea = 359 kJ/mol   ΔE 37 kJ/mol
* CC(C)/C(Cl)=C\C=O, Ea = 365 kJ/mol   ΔE 24 kJ/mol
* C[C@H]1C(Cl)=CC[C@@H]1O, Ea = 420 kJ/mol   ΔE 1 kJ/mol